Computed reactions and barriers (electronic energies, gas phase; relative to separate molecules; closed-shell steps only; machine-learned potential, ±3 kJ/mol)

reactant: C=[N:1][NH:2]SC.C[C:4](O[BH:5]C)=[CH2:3]
product: C=[N+:1]1[N:2](SC)[C:4](C)([CH3:3])O[BH-:5]1C
bonds: broken N2-H6; formed N1-B5, N2-C4, H6-C3
barrier: 219 kJ/mol
reaction energy: -128 kJ/mol

reactant: C=N[NH:1]SC.CBO[C:3](C)=[CH2:2]
product: C=N[N:1](SC)[C:3](C)(OBC)[CH3:2]
bonds: broken N1-H4; formed N1-C3, H4-C2
barrier: 222 kJ/mol
reaction energy: -95 kJ/mol

reactant: C=N[NH:1]SC.CBO[C:3](C)=[CH2:2]
product: C=N[N:1](SC)[CH2:2][CH:3](C)OBC
bonds: broken N1-H4; formed N1-C2, H4-C3
barrier: 286 kJ/mol
reaction energy: -75 kJ/mol